Lowest calculated barriers found (gas phase, electronic energies; reactants and products apart)

CNCN(C)C(=O)N=S
- CNCN(C)C12N=S1O2: energy change 43 ± 9 kJ/mol   barrier 126 ± 9 kJ/mol
- CNCN(C)SN=C=O: energy change -62 ± 9 kJ/mol   barrier 131 ± 9 kJ/mol
- C/N=C(/O)N=S.C=NC: energy change 141 ± 9 kJ/mol   barrier 150 ± 9 kJ/mol

---

C=C1PC1O.CC#CC
- C/C=C(\C)CC1=PC1O: energy change -172 ± 3 kJ/mol   barrier 97 ± 3 kJ/mol
- C=C=C(C)C[C@H]1P[C@H]1O: energy change -132 ± 3 kJ/mol   barrier 124 ± 3 kJ/mol
- C=C=C(C)[C@]1(C)P[C@H]1O: energy change -144 ± 3 kJ/mol   barrier 135 ± 3 kJ/mol
- CC1=C(C)P/C(=C\O)C1: energy change -303 ± 3 kJ/mol   barrier 137 ± 3 kJ/mol

---

CC[C@]1(COC)C[C@@H]1C(N)=O
- CC[C@]1(COC)C[C@@H]1C(=N)O: energy change 54 ± 3 kJ/mol   barrier 196 ± 3 kJ/mol
- C/C=C(\C/C=C(\N)O)COC: energy change 82 ± 3 kJ/mol   barrier 292 ± 3 kJ/mol
- CCC1(COC)C/C1=C(\N)O: energy change 150 ± 3 kJ/mol   barrier 296 ± 3 kJ/mol
- CC[C@@](C)(COC)[C@H]1OC1=N: energy change 137 ± 3 kJ/mol   barrier 300 ± 3 kJ/mol
- C=C(C(N)=O)C(CC)COC: energy change -15 ± 3 kJ/mol   barrier 305 ± 9 kJ/mol
- CC[C@H](COC)C[C@@H]1OC1=N: energy change 146 ± 3 kJ/mol   barrier 315 ± 3 kJ/mol
- C/C=C(\COC)C(C)C(N)=O: energy change -23 ± 3 kJ/mol   barrier 328 ± 3 kJ/mol
- CC[C@@H]1C[C@H](C(N)=O)[C@@H]1OC: energy change -5 ± 3 kJ/mol   barrier 352 ± 3 kJ/mol